Calculated start, saddle point and product (gas phase, no zero-point energy; from a machine-learned potential, ±0.03 eV)

CC1(N)CC(F)=C1F → C=C(F)/C(F)=C(\C)N (ring opening)

Start (Å)
C -0.689 -1.081 1.072
C -0.320 0.072 0.160
N -0.950 1.287 0.632
C 1.225 0.128 -0.207
C 0.770 -0.129 -1.611
F 1.473 -0.297 -2.719
C -0.525 -0.174 -1.312
F -1.637 -0.382 -1.995
H -0.353 -0.882 2.090
H -1.769 -1.213 1.086
H -0.222 -2.004 0.731
H -0.697 1.473 1.594
H -0.667 2.082 0.076
H 1.827 -0.662 0.242
H 1.674 1.102 -0.024

Saddle point (Å), 1.10 eV above the start
C -0.601 -1.037 1.107
C -0.566 0.136 0.167
N -1.242 1.232 0.625
C 1.599 -0.002 -0.325
C 0.868 -0.272 -1.505
F 1.376 -0.825 -2.616
C -0.433 -0.017 -1.255
F -1.409 0.326 -2.121
H -0.166 -0.779 2.072
H -1.642 -1.331 1.272
H -0.059 -1.876 0.688
H -1.392 1.341 1.610
H -1.252 2.070 0.073
H 2.389 -0.669 0.005
H 1.666 1.021 0.016

Product (Å), -0.56 eV from the start
C -0.581 -0.665 1.315
C -0.897 0.235 0.166
N -2.084 0.945 0.274
C 2.160 -0.521 -0.519
C 1.084 -0.355 -1.282
F 1.076 -0.862 -2.532
C -0.152 0.329 -0.945
F -0.598 1.163 -1.926
H -0.223 -0.088 2.169
H -1.486 -1.191 1.619
H 0.180 -1.392 1.052
H -2.350 1.184 1.213
H -2.187 1.707 -0.374
H 2.990 -1.115 -0.867
H 2.203 -0.057 0.452

Bond lengths, start to saddle to product (Å; atoms in order): C2–C4 1.59, 2.22, 3.22


CNC1=CCC1C(F)=S → CN=C=CC/C=C(/F)S

Start (Å)
C 0.250 -1.769 1.478
N 0.625 -0.368 1.541
C 0.370 0.474 0.491
C 0.813 1.680 0.082
C -0.220 1.812 -1.011
C -0.737 0.398 -0.532
C -0.653 -0.616 -1.616
F -1.784 -0.597 -2.341
S 0.562 -1.577 -2.030
H 0.240 -2.177 2.486
H -0.758 -1.849 1.077
H 0.914 -2.368 0.852
H 1.498 -0.186 2.008
H 1.592 2.344 0.424
H 0.149 1.816 -2.038
H -0.966 2.597 -0.889
H -1.753 0.425 -0.138

Saddle point (Å), 1.45 eV above the start
C -0.282 -1.358 2.029
N 0.673 -0.551 1.272
C 0.332 0.538 0.695
C 0.548 1.703 0.123
C -0.048 1.714 -1.243
C -0.741 0.375 -1.339
C -0.090 -0.804 -1.585
F -0.951 -1.861 -1.699
S 1.547 -1.175 -1.623
H 0.264 -2.132 2.558
H -0.801 -0.721 2.738
H -0.996 -1.812 1.344
H 1.373 -1.059 0.693
H 1.126 2.485 0.605
H 0.758 1.805 -1.977
H -0.744 2.540 -1.390
H -1.823 0.352 -1.351

Product (Å), 0.36 eV from the start
C -0.372 -1.215 2.367
N 0.696 -0.658 1.539
C 0.578 0.430 0.994
C 0.536 1.557 0.320
C 0.053 1.613 -1.114
C -0.760 0.412 -1.486
C -0.239 -0.752 -1.863
F -1.063 -1.785 -2.136
S 1.467 -1.113 -2.080
H 0.032 -1.434 3.351
H -1.222 -0.538 2.458
H -0.696 -2.151 1.919
H 1.690 -1.440 -0.796
H 0.912 2.454 0.791
H 0.917 1.694 -1.777
H -0.548 2.510 -1.253
H -1.837 0.458 -1.386

Changing bonds at start, saddle and product (Å; atoms numbered as listed): N2–H13 1.01, 1.04, 2.66; C3–C6 1.51, 2.31, 2.82; S9–H13 4.37, 2.33, 1.34


COn1occ(F)c1=O → C=O.Oc1nocc1F (loss of formaldehyde)

Start (Å)
C 0.303 -1.621 1.801
O -0.404 -0.512 1.236
N 0.233 -0.100 0.101
O -0.479 -0.645 -1.039
C -0.578 0.375 -1.919
C -0.156 1.542 -1.414
F -0.162 2.722 -2.007
C 0.251 1.337 -0.040
O 0.594 2.088 0.831
H -0.300 -1.936 2.646
H 1.289 -1.304 2.129
H 0.380 -2.428 1.075
H -0.949 0.119 -2.896

Saddle point (Å), 1.61 eV above the start
C -0.318 -0.709 1.980
O -0.641 -1.181 0.794
N 0.869 -0.949 -0.629
O 0.108 -1.058 -1.746
C -0.440 0.160 -2.062
C -0.031 1.074 -1.177
F -0.327 2.357 -1.111
C 0.841 0.380 -0.261
O 1.416 0.762 0.778
H -1.046 0.003 2.385
H 0.595 0.051 1.786
H 0.072 -1.441 2.693
H -1.077 0.184 -2.926

Product (Å), -1.24 eV from the start
C -1.316 -0.089 2.198
O -1.629 -0.867 1.333
N 1.567 -0.983 -1.022
O 0.841 -1.021 -2.213
C -0.126 -0.086 -2.173
C -0.061 0.568 -0.996
F -0.815 1.558 -0.548
C 1.020 -0.038 -0.310
O 1.445 0.300 0.913
H -1.363 0.998 2.039
H 2.191 -0.270 1.129
H -0.966 -0.431 3.183
H -0.767 -0.006 -3.031

Bond lengths, start to saddle to product (Å; atoms in order): C1–H11 1.09, 1.20, 3.67; O2–N3 1.36, 2.09, 3.97; O9–H11 3.70, 1.48, 0.96